Hydrogen transfer between molecules, calculated barrier and reaction energy (gas phase, no zero-point energy; relative to the pair in contact; products in contact; ±4 kJ/mol)

(barrier, reaction energy; kJ/mol)
C=[N+]([O-])[O-].O=C/C=C\S → C=[N+]([O-])O.O=C/C=C\[S-]: 5, -6
C=[N+]([O-])[O-].O=C=CCc1ccco1 → C[N+](=O)[O-].[O-]C#CCc1ccco1: 68, 32
C=[N+]([O-])[O-].FCc1ccccn1 → C[N+](=O)[O-].FCc1c[c-]ccn1: 134, 132
C=[N+]([O-])[O-].FCc1ccccn1 → C[N+](=O)[O-].FCC1=CC=C=C[N-]1: 138, 136
C=[N+]([O-])[O-].OB(O)C1CO1 → C[N+](=O)[O-].O[B-](O)=C1CO1: 194, 190